Retro-[2+2] cycloaddition, calculated barrier and reaction energy (electronic energies, gas phase; products apart; closed-shell steps only)

(barrier, reaction energy; kJ/mol)
FC1=NC(F)C1 | C=CF.N#CF | 291 ± 2 | 117 ± 2
C[C@@]1(N[SiH3])CC[C@@H]1C=O | C/C(=C/C=O)N[SiH3].C=C | 266 ± 3 | 30 ± 3
C=C1COC1C(C)(O)O | C=C=CC(C)(O)O.C=O | 310 ± 2 | 99 ± 2
C#C[C@@H]1NS[C@H]1C | C#CC=N.CC=S | 210 ± 9 | 33 ± 2
CB(N)C1(N)NN=C1C(N)=O | CB(N)C(=N)N.N#CC(N)=O | 212 ± 3 | -86 ± 3
CC[C@@H](C)N(O)[C@]1(N)CCN1 | C=C.CCC(C)N(O)C(=N)N | 272 ± 3 | 4 ± 3
C=C1COC1C(C)(O)O | C=C=C.CC(O)(O)C=O | 321 ± 2 | 73 ± 2
CC1=NC(=O)C1(C)SC#N | CC#N.CC(=C=O)SC#N | 195 ± 3 | 46 ± 3
C=C(C)[C@@]1(CC)NB[C@H]1C | B=N.C=C(C)/C(=C\C)CC | 196 ± 3 | 91 ± 3
N#CC1NSC1=S | N#CC=N.S=C=S | 199 ± 9 | -74 ± 2
CC[C@@H]1[C@@H](F)ON1[C@H](N)Cl | CC/C=N\C(N)Cl.O=CF | 190 ± 9 | -141 ± 3
C1SP2CNN12 | C1N=PS1.C=N | 171 ± 9 | -47 ± 2